Calculated reaction path (gas phase, no zero-point energy; machine-learned potential, ±2 kJ/mol)

NCC1=C(O)CC=C1N → C=C1C(=O)CC=C1N.N (loss of ammonia)

Start (Å)
N -1.95 1.55 0.51
C -1.02 0.63 1.19
C -0.14 -0.03 0.18
C -0.45 -0.28 -1.11
O -1.59 0.02 -1.77
C 0.66 -1.01 -1.80
C 1.69 -1.15 -0.71
C 1.21 -0.58 0.41
N 1.78 -0.56 1.69
H -2.64 1.90 1.15
H -1.44 2.36 0.16
H -0.42 1.14 1.95
H -1.62 -0.11 1.72
H -2.11 0.56 -1.16
H 0.30 -1.97 -2.18
H 1.02 -0.43 -2.66
H 2.64 -1.63 -0.83
H 2.76 -0.79 1.68
H 1.63 0.31 2.18

Saddle point (Å), 117 kJ/mol above the start
N -1.64 1.83 0.38
C -1.12 0.29 1.19
C -0.22 -0.32 0.31
C -0.62 -0.59 -1.03
O -1.71 -0.25 -1.53
C 0.56 -1.21 -1.76
C 1.68 -1.10 -0.76
C 1.22 -0.58 0.40
N 1.92 -0.41 1.60
H -2.42 2.35 0.76
H -0.84 2.44 0.24
H -0.79 0.60 2.17
H -2.13 -0.11 1.19
H -1.89 1.38 -0.52
H 0.32 -2.24 -2.03
H 0.74 -0.67 -2.69
H 2.68 -1.46 -0.92
H 2.92 -0.43 1.48
H 1.65 0.41 2.11

Product (Å), -1 kJ/mol from the start
N -3.22 2.04 0.02
C -0.42 0.47 1.40
C 0.28 -0.14 0.45
C -0.14 -0.27 -0.98
O -1.12 0.23 -1.49
C 0.89 -1.12 -1.70
C 1.92 -1.38 -0.64
C 1.56 -0.84 0.55
N 2.22 -0.93 1.77
H -4.20 1.79 -0.11
H -3.15 3.01 -0.23
H -0.08 0.49 2.43
H -1.37 0.95 1.18
H -2.69 1.51 -0.66
H 0.41 -2.03 -2.07
H 1.28 -0.59 -2.57
H 2.83 -1.94 -0.81
H 3.19 -1.21 1.69
H 2.12 -0.12 2.35

Changing bonds at start, saddle and product (Å; atoms numbered as listed): N1–C2 1.47, 1.81, 3.49; O5–H14 0.98, 1.92, 2.19; N1–H14 1.94, 1.03, 1.01


CCCOCC(C)OC → C/C=C/OCCC.CO (loss of methanol)

Start (Å)
C -2.55 2.14 0.69
C -2.87 0.75 0.18
C -1.64 -0.10 -0.00
O -0.82 0.52 -0.99
C 0.27 -0.26 -1.43
C 1.45 -0.30 -0.48
C 2.72 -0.68 -1.21
O 1.14 -1.24 0.55
C 1.86 -1.01 1.73
H -1.89 2.66 0.00
H -3.46 2.74 0.82
H -2.05 2.09 1.66
H -3.54 0.23 0.87
H -3.40 0.81 -0.78
H -1.90 -1.11 -0.33
H -1.09 -0.19 0.94
H -0.05 -1.29 -1.63
H 0.59 0.19 -2.37
H 1.55 0.70 -0.03
H 3.55 -0.81 -0.52
H 3.00 0.09 -1.93
H 2.57 -1.62 -1.75
H 1.56 -1.78 2.45
H 1.64 -0.03 2.15
H 2.94 -1.10 1.58

Saddle point (Å), 306 kJ/mol above the start
C -2.68 2.25 0.44
C -2.99 0.85 -0.07
C -1.77 -0.03 -0.14
O -0.84 0.57 -1.04
C 0.34 -0.17 -1.20
C 1.51 0.34 -0.62
C 2.86 -0.03 -1.11
O 1.22 -1.06 0.83
C 1.92 -1.89 1.73
H -1.99 2.75 -0.23
H -3.59 2.85 0.52
H -2.22 2.20 1.43
H -3.71 0.36 0.59
H -3.45 0.90 -1.06
H -2.02 -1.03 -0.50
H -1.30 -0.13 0.85
H 0.50 -1.10 -0.27
H 0.43 -0.64 -2.18
H 1.42 1.17 0.07
H 3.58 -0.10 -0.30
H 3.21 0.73 -1.81
H 2.83 -0.98 -1.64
H 1.51 -2.91 1.68
H 1.83 -1.53 2.75
H 2.98 -1.95 1.47

Product (Å), +36 kJ/mol from the start
C -2.65 1.39 0.95
C -2.82 0.39 -0.18
C -1.61 -0.50 -0.37
O -0.49 0.32 -0.73
C 0.58 -0.37 -1.24
C 1.77 0.19 -1.37
C 2.94 -0.54 -1.95
O 0.46 0.68 2.04
C 1.49 -0.28 2.17
H -1.86 2.10 0.73
H -3.57 1.96 1.10
H -2.40 0.90 1.89
H -3.67 -0.27 0.02
H -3.03 0.90 -1.12
H -1.79 -1.22 -1.17
H -1.37 -1.04 0.55
H 0.25 0.76 1.10
H 0.37 -1.39 -1.53
H 1.91 1.22 -1.06
H 3.78 -0.56 -1.26
H 3.30 -0.06 -2.87
H 2.69 -1.57 -2.19
H 1.21 -1.24 1.74
H 1.66 -0.42 3.24
H 2.42 0.05 1.71

Bond lengths, start to saddle to product (Å; atoms in order): C5–H17 1.10, 1.33, 2.62; C6–O8 1.42, 2.03, 3.69; O8–H17 2.48, 1.32, 0.96